Computed reactions, easiest found (gas phase, no zero-point energy; products apart; ±2 kJ/mol)

product, reaction energy, barrier (kJ/mol)

From O=C(F)C1CC[SiH2]1
O=C=CCC[SiH2]F	-97	118
F.O=C=C1CC[SiH2]1	116	237  (loss of hydrogen fluoride)
O/C(F)=C\CC=[SiH2]	209	300
O/C(F)=C1/CC[SiH2]1	105	302  ([1,3] hydrogen shift)